Loss of acetic acid, calculated (gas phase, electronic energies; closed-shell steps only; ±0.5 kcal/mol)

barrier in kcal/mol
CC(=O)OC1(C)OCCO1>>C=C1OCCO1.CC(=O)O  30
C=C(OC(C)=O)C(C)C>>C#CC(C)C.CC(=O)O  56
CC(=O)O[C@@H](C)[C@](O)(F)C=O>>C=CC(O)(F)C=O.CC(=O)O  57
C=C(OC(C)=O)C(C)C>>C=C=C(C)C.CC(=O)O  62